Loss of hydrogen cyanide: 7 computed examples (electronic energies, gas phase; products apart; closed-shell steps only; ±3 kJ/mol)

reaction energy in kJ/mol
C/C=C(/C(C)=O)C(C)C=N | C#N.C/C=C(/CC)C(C)=O | 49
C=NC1C=N1 | C#N.C1=NC1 | 24
C=NOCOCCO | C#N.OCCOCO | -110
C=CC1(N=C)CO1 | C#N.C/C=C1/CO1 | 54
C=NOCC(=C)OCC | C#N.C=C(CO)OCC | -110
C=N/C(N=N)=N\CCC | C#N.CCC/N=C/N=N | 28
C=CC(C)(C)SCC=N | C#N.C=CC(C)(C)SC | 37